Computed activation energies (electronic energies, gas phase; ±3 kJ/mol)

Reactant: C=CC#C/C=C(\S)NOC
Product: C=CC=C=CC(=S)NOC
Barrier: 118 kJ/mol

Reactant: C=CC#C/C=C(\S)NOC
Product: CC=C=C=CC(=S)NOC
Barrier: 139 kJ/mol

Reactant: C=CC#C/C=C(\S)NOC
Product: C=C[C-]=C=C/C([SH2+])=N\OC
Barrier: 253 kJ/mol

Reactant: C#Cn1ccnn1
Product: C#C/N=C\C=[N+]=[N-]
Barrier: 179 kJ/mol

Reactant: C#Cn1ccnn1
Product: [C]=CC1C=NN=N1
Barrier: 346 kJ/mol